Lowest calculated barriers found (electronic energies, gas phase; reactants and products apart; closed-shell steps only; from a machine-learned potential)

**NCS/C(Cl)=C(\CP)C(N)=O**

| product | reaction energy (kJ/mol) | barrier (kJ/mol) |
|---|---|---|
| C=N.NC(=O)/C(CP)=C(/S)Cl | 102 ± 3 | 157 ± 3 |
| C=N.NC(=O)C(CP)C(=S)Cl | 85 ± 3 | 157 ± 3 |
| NCS[C@H](Cl)[C@]1(C(N)=O)CP1 | -20 ± 3 | 238 ± 9 |
| N=C=O.NCS/C(Cl)=C\CP | 69 ± 3 | 307 ± 3 |
| NCS/C(Cl)=C1\CPOC1N | 2 ± 3 | 330 ± 3 |

* * *

**CCC[C@H]1P[C@]12C[C@H]2N**

| product | reaction energy (kJ/mol) | barrier (kJ/mol) |
|---|---|---|
| CC/C=C/[C@]1(P)C[C@H]1N | -8 ± 3 | 241 ± 3 |
| CCC[C@@H](P)C1=C[C@H]1N | 84 ± 3 | 327 ± 9 |
| CCCCPC1=C(N)C1 | 46 ± 3 | 407 ± 13 |

* * *

**C[C@]1(C(=O)F)C[C@H]1F**

| product | reaction energy (kJ/mol) | barrier (kJ/mol) |
|---|---|---|
| C=C(CCF)C(=O)F | -38 ± 2 | 258 ± 2 |
| CC(=C=O)C(F)CF | 49 ± 2 | 276 ± 2 |
| C[C@]12[C@H]([C@H]1F)[C@@]2(O)F | 142 ± 3 | 301 ± 3 |
| CC(/C=C/F)=C(/O)F | 49 ± 2 | 323 ± 2 |
| CC1(C(=O)F)C=C1.F | 138 ± 2 | 341 ± 2 |
| C[C@]1(F)C[C@H]1F.[C-]#[O+] | 94 ± 2 | 425 ± 2 |

* * *

**NC[C@]12CC[C@H](CN1)O2**

| product | reaction energy (kJ/mol) | barrier (kJ/mol) |
|---|---|---|
| N/C=C1/CCC(O)CN1 | 15 ± 3 | 227 ± 3 |
| NCC1=NCC(O)CC1 | 9 ± 3 | 230 ± 3 |
| NCC1(O)CC=CCN1 | 15 ± 3 | 334 ± 3 |
| NCC1(O)CCC=CN1 | -11 ± 3 | 335 ± 3 |
| NCC1=CCC(O)CN1 | 13 ± 3 | 344 ± 3 |
| N/C=C1/CCC(CN)O1 | 35 ± 3 | 369 ± 3 |
| CCC1CN=C(CN)O1 | -9 ± 3 | 374 ± 3 |

* * *

**CC/C(C)=C(\F)CO**

| product | reaction energy (kJ/mol) | barrier (kJ/mol) |
|---|---|---|
| C=C(F)C(C)(O)CC | -14 ± 2 | 292 ± 3 |
| C=C(F)C(=C)CC.O | 36 ± 2 | 293 ± 2 |
| CC[C@H](C)[C@@]1(F)CO1 | 23 ± 2 | 309 ± 2 |
| CCC(C)=C=CO.F | 95 ± 2 | 325 ± 2 |
| C=O.CC/C(C)=C\F | 86 ± 2 | 353 ± 3 |

* * *

**C=CCN=N**

| product | reaction energy (kJ/mol) | barrier (kJ/mol) |
|---|---|---|
| C=CC.N#N | -233 ± 2 | 50 ± 2 |
| C=CC=[N+]=[N-].[H][H] | 99 ± 2 | 225 ± 2 |

* * *

**CCC(OC)(SN)C(C)=O**

| product | reaction energy (kJ/mol) | barrier (kJ/mol) |
|---|---|---|
| C=O.CC/C(SN)=C(\C)O | 71 ± 3 | 238 ± 3 |
| C=O.CC/C(SN)=C(/C)O | 85 ± 3 | 257 ± 3 |
| C=C(O)C(CC)(OC)SN | 60 ± 3 | 300 ± 3 |
| C/C=C(/OC)SN.CC=O | 116 ± 3 | 340 ± 3 |

* * *

**C=C1NCOC1=C=O**

| product | reaction energy (kJ/mol) | barrier (kJ/mol) |
|---|---|---|
| C=NC(=C)C(O)=C=O | 17 ± 2 | 219 ± 9 |
| C=c1[nH+]co/c1=C/[O-] | 8 ± 3 | 244 ± 2 |
| CC1=NCOC1=C=O | -59 ± 2 | 264 ± 2 |
| C=C(C#CO)NC=O | 7 ± 2 | 379 ± 9 |

* * *

**C=C=C[C@H](F)[C@](C)(O)P(C)C**

| product | reaction energy (kJ/mol) | barrier (kJ/mol) |
|---|---|---|
| C=C/C=C/F.CC(=O)P(C)C | -9 ± 3 | 194 ± 3 |
| C=C=CC(F)C(C)=O.CPC | 62 ± 3 | 195 ± 3 |
| C=C1C[C@H](F)[C@@](C)(P(C)C)O1 | -116 ± 3 | 249 ± 3 |
| C=C=CC(F)C(=C)P(C)C.O | 64 ± 3 | 296 ± 3 |

* * *

**OCC1C=C[CH+]C=C1CCl**

| product | reaction energy (kJ/mol) | barrier (kJ/mol) |
|---|---|---|
| [OH2+]CC1C=CC=C/C1=C/Cl | 62 ± 3 | 92 ± 3 |
| [OH+]=CC1C=CCC=C1CCl | 19 ± 3 | 156 ± 3 |

* * *

**C/C(S)=C1/CC1O**

| product | reaction energy (kJ/mol) | barrier (kJ/mol) |
|---|---|---|
| CC(=S)/C(C)=C\O | -151 ± 2 | 140 ± 2 |
| C=C(C=O)C(C)S | -121 ± 2 | 149 ± 9 |
| C=C1[C@H](O)[C@]1(C)S | 7 ± 2 | 157 ± 9 |
| C=C(S)C(=C)CO | -69 ± 2 | 201 ± 9 |

* * *

**OC1C=NC1.OC=C1CCC1**

| product | reaction energy (kJ/mol) | barrier (kJ/mol) |
|---|---|---|
| O[C@H]1CN[C@@H]1[C@H](O)C1=CCC1 | -88 ± 3 | 144 ± 3 |
| OCC1([C@H]2N=C[C@@H]2O)CCC1 | -117 ± 3 | 147 ± 3 |
| O[C@H](O[C@H]1C=NC1)C1CCC1 | -99 ± 3 | 194 ± 3 |